Easiest reactions found, calculated (electronic energies, gas phase; relative to separate molecules; products apart, ions in contact)

CP(C)CC(=O)Cl.NN

| product | barrier (kcal/mol) | reaction energy (kcal/mol) |
|---|---|---|
| CP(C)CC(=O)[NH2+]N.[Cl-] | 5.5 ± 0.7 | 2.2 ± 0.6 |
| CP(C)CC(=O)NN.Cl | 11.4 ± 0.6 | -15.1 ± 0.6 |


NN.O=C(Cl)CBr

| product | barrier (kcal/mol) | reaction energy (kcal/mol) |
|---|---|---|
| Cl.NNC(=O)CBr | 6.3 ± 0.5 | -18.9 ± 0.5 |
| NNC(O)(Cl)CBr | 29.7 ± 0.5 | -16.1 ± 0.5 |


Br.O=C(Cl)Cc1ccc(C(F)(F)F)cc1

| product | barrier (kcal/mol) | reaction energy (kcal/mol) |
|---|---|---|
| Cl.O=C(Br)Cc1ccc(C(F)(F)F)cc1 | 21.9 ± 1.1 | -1.4 ± 1.1 |
| O=C(Cl)CC1=CC=C(C(F)(F)F)CC1Br | 45.6 ± 1.1 | 8.5 ± 1.1 |
| O=C(Cl)CC1=CCC(Br)(C(F)(F)F)C=C1 | 49.9 ± 1.1 | 13.8 ± 1.1 |
| O=C(Cl)C[C@@H]1C=CC(C(F)(F)F)=C[C@H]1Br | 52.2 ± 1.1 | 12.6 ± 1.1 |


Br.O=C(Cl)CBr

| product | barrier (kcal/mol) | reaction energy (kcal/mol) |
|---|---|---|
| Cl.O=C(Br)CBr | 24.4 ± 0.5 | -1.4 ± 0.5 |
| OC(Cl)(Br)CBr | 28.4 ± 0.4 | -2.3 ± 0.5 |